Calculated relative energies of isomers, kcal/mol (gas phase, no zero-point energy; best shapes found; from a machine-learned potential, ±0.6 kcal/mol)

| isomer | energy |
|---|---|
| O=S(=O)([O-])O/C=C/CO | 0.0 |
| O=S(=O)([O-])OCC1CO1 | 15.3 |
| O=S1(=O)OCC([O-])CO1 | 34.0 |
| O=S(=O)(O)O/C=C/C[O-] | 59.4 |